Cycloaddition, calculated barrier and reaction energy (gas phase, electronic energies; relative to separate molecules; ±0.04 eV)

(barrier, reaction energy; eV)
Clc1ccc(C2=CC2)cc1.O=[O+][O-] | ClC1=C[C@H]2OOO[C@@]2(C2=CC2)C=C1 | 0.62 | -0.77
C1=C(Oc2ccccc2)C1.O=[O+][O-] | C1=C[C@H]2OOO[C@@]2(OC2=CC2)C=C1 | 0.50 | -1.22
C1=C(c2ccncc2)C1.C=[N+](C)[O-] | CN1CN2C=CC(C3=CC3)=CC2O1 | 0.76 | 0.03
Cc1ccc(C2=CC2)cc1.O=[O+][O-] | CC1=CC=C(C2=CC2)[C@H]2OOO[C@@H]12 | 0.53 | -1.12
C1=C(c2ccncc2)C1.O=[O+][O-] | C1=C[C@]2(C3=CC3)OOO[C@@H]2C=N1 | 0.63 | -0.73
C1=C(c2cccs2)C1.CN=[N+]=[N-] | CN1N=NC2(C3=CC3)C=CC=S12 | 1.99 | 1.77
Clc1ccc(C2=CC2)cc1.O=[O+][O-] | ClC1=CC=C(C2=CC2)[C@H]2OOO[C@@H]12 | 0.61 | -1.02
C1=C(Oc2ccccc2)C1.O=[O+][O-] | C1=C[C@H]2OOO[C@H]2C=C1OC1=CC1 | 0.60 | -1.00
C#[N+][O-].Fc1ccc(C2=CC2)cc1 | FC1=CC=C(C2=CC2)[C@H]2C=NO[C@@H]12 | 0.89 | -0.58
C=[N+](C)[O-].Clc1ccc(C2=CC2)cc1 | CN1C[C@H]2C=C(C3=CC3)C=C[C@@]2(Cl)O1 | 1.17 | -0.09